Loss of hydrogen fluoride, calculated (gas phase, electronic energies; products apart; closed-shell steps only; ±0.6 kcal/mol)

(reaction energy, barrier; kcal/mol)
N=C1N[C@H](F)C[C@@H]1F → F.N=C1NC=CC1F: 18.1, 50.4
C=C1OC1CF → C=C1OC1=C.F: 18.6, 77.0
CCSCC(F)CC → CC/C=C/SCC.F: 13.4, 59.7
BC(=C)C(C)F → BC(=C)C=C.F: 14.2, 60.3
C=C=C1COC1(F)CC → C#CC1=C(CC)OC1.F: 19.0, 60.8
N=C1N[C@H](F)C[C@@H]1F → F.N=C1N=CCC1F: 20.8, 51.0
CN[C@H](S)C[C@H](F)C=S → CNC(S)CC=C=S.F: 13.5, 69.8
C=C(C)C/N=C/C(C)F → C=C/C=N/CC(=C)C.F: 11.6, 61.0
OC[SiH2]OC1(F)CP1O → C=C(O[SiH2]CO)P=O.F: 5.2, 37.6
FC(=S)[C@H](F)[C@@]1(F)CO1 → F.FC(=S)/C(F)=C1\CO1: 21.4, 67.4